Isomers by computed energy, kcal/mol (gas phase, no zero-point energy; best shapes found; ±0.5 kcal/mol)

N#C/C=N/CCN  0.0
N#CCNCC=N  0.1
N=C1CN2CC2N1  5.1
N#CCN1CC1N  11.2

CC/C(C)=N/B(O)O  0.0
CC1CN(B(O)O)C1  11.1
CCC1CN1B(O)O  16.8
CCC1[CH-][NH+]1B(O)O  61.5